Lowest calculated barriers found (gas phase, electronic energies; relative to the pair in contact; products in contact; closed-shell steps only; from a machine-learned potential)

Start: C=C(C)/C=C/C=O.[Br-]

| product | barrier (kJ/mol) | reaction energy (kJ/mol) | kind |
|---|---|---|---|
| C=C=C/C=C/[O-].CBr | 410 ± 2 | +247 ± 3 | substitution at carbon |


Start: COC(=O)/C=C/C=O.[Br-]

| product | barrier (kJ/mol) | reaction energy (kJ/mol) | kind |
|---|---|---|---|
| CBr.O=C/C=C/C(=O)[O-] | 245 ± 3 | +37 ± 3 | substitution at carbon |


Start: NC(=O)/C=C/C=O.[Br-]

| product | barrier (kJ/mol) | reaction energy (kJ/mol) | kind |
|---|---|---|---|
| NC(/C=C/[O-])C(=O)Br | 295 ± 3 | +196 ± 3 |  |


Start: O=C/C=C/c1ccc(Cl)cc1.[Br-]

| product | barrier (kJ/mol) | reaction energy (kJ/mol) | kind |
|---|---|---|---|
| O=C/C=C/c1ccc(Br)cc1.[Cl-] | 146 ± 4 | +29 ± 4 | substitution at carbon |


Start: C=CC=O.[Br-]

| product | barrier (kJ/mol) | reaction energy (kJ/mol) | kind |
|---|---|---|---|
| C=C=CO.[Br-] | 241 ± 2 | +79 ± 1 | hydrogen shift, carried by another molecule |
| C=C=C=O.[Br-].[H][H] | 312 ± 2 | +210 ± 1 | loss of hydrogen |


Start: COC/C=C/C=O.[Cl-]

| product | barrier (kJ/mol) | reaction energy (kJ/mol) | kind |
|---|---|---|---|
| CCl.O=C/C=C/C[O-] | 308 ± 2 | +134 ± 2 | substitution at carbon |
| C=C/C=C/[O-].COCl | 328 ± 2 | +270 ± 2 | substitution at oxygen |


Start: N/C=C/C=O.[Cl-]

| product | barrier (kJ/mol) | reaction energy (kJ/mol) | kind |
|---|---|---|---|
| N=CCC=O.[Cl-] | 137 ± 2 | +59 ± 2 | hydrogen shift, carried by another molecule |


Start: O=C/C=C/C(F)F.[Cl-]

| product | barrier (kJ/mol) | reaction energy (kJ/mol) | kind |
|---|---|---|---|
| O=CCC=C(F)F.[Cl-] | 120 ± 2 | +12 ± 2 | hydrogen shift, carried by another molecule |
| [O-]/C=C\[C@H](F)[C@H](F)Cl | 144 ± 2 | +82 ± 2 |  |
| O=CC(Cl)/C=C/F.[F-] | 171 ± 2 | +98 ± 2 |  |
| O=CC(Cl)/C=C\F.[F-] | 179 ± 2 | +141 ± 2 |  |